Loss of propene: 6 computed examples (gas phase, electronic energies; products apart; closed-shell steps only; ±3 kJ/mol)

(barrier, reaction energy; kJ/mol)
CC(CCl)C(=O)O>>C=CC.O=C(O)Cl  324  117
C=C(C)CC(OC(F)(F)F)C(=O)O>>C=C(OC(F)(F)F)C(=O)O.C=CC  307  114
CC(C)PC(=O)F>>C=CC.OC(F)=P  259  195
CC#CC(C#N)C(C)C>>C=CC.CC#CC=C=N  285  203
CC(C)C(CCN)C(=O)O>>C=CC.NCCC=C(O)O  290  207
C=CCN1CCCOC1>>C1=NCCCO1.C=CC  249  13